Calculated reaction path (gas phase, electronic energies; machine-learned potential, ±0.6 kcal/mol)

CCC(=S)C(C)CCl → C/C=C(/S)C(C)CCl ([1,3] hydrogen shift)

Start (Å)
C 1.450 -1.460 1.060
C 1.789 -0.141 0.367
C 0.618 0.792 0.192
S 0.612 2.272 0.857
C -0.532 0.274 -0.652
C -1.129 1.330 -1.572
C -1.618 -0.398 0.198
Cl -2.530 0.728 1.235
H 2.357 -2.046 1.196
H 0.756 -2.063 0.477
H 1.014 -1.279 2.042
H 2.563 0.384 0.922
H 2.184 -0.357 -0.632
H -0.133 -0.543 -1.265
H -1.553 2.143 -0.991
H -0.363 1.742 -2.227
H -1.912 0.887 -2.187
H -1.205 -1.153 0.858
H -2.346 -0.861 -0.462

Saddle point (Å), 57 kcal/mol above the start
C 1.726 -1.646 0.299
C 1.755 -0.139 0.279
C 0.602 0.659 0.096
S 0.845 2.210 0.760
C -0.702 0.172 -0.460
C -1.339 1.206 -1.381
C -1.666 -0.296 0.635
Cl -2.334 1.027 1.623
H 2.651 -2.031 0.726
H 1.634 -2.068 -0.705
H 0.904 -2.030 0.901
H 1.975 1.020 1.178
H 2.652 0.293 -0.156
H -0.487 -0.734 -1.036
H -1.548 2.126 -0.842
H -0.673 1.438 -2.211
H -2.275 0.818 -1.783
H -1.180 -0.982 1.323
H -2.516 -0.792 0.173

Product (Å), +3 kcal/mol from the start
C 1.607 -1.777 -0.004
C 1.688 -0.310 0.321
C 0.685 0.565 0.166
S 0.857 2.284 0.550
C -0.670 0.143 -0.363
C -1.328 1.175 -1.274
C -1.612 -0.325 0.743
Cl -2.178 0.995 1.804
H 2.464 -2.301 0.413
H 1.613 -1.953 -1.082
H 0.710 -2.244 0.400
H 2.164 2.227 0.826
H 2.638 0.052 0.696
H -0.493 -0.756 -0.960
H -1.570 2.086 -0.732
H -0.667 1.433 -2.099
H -2.254 0.771 -1.683
H -1.125 -1.049 1.388
H -2.505 -0.768 0.307

Bond lengths, start to saddle to product (Å; atoms in order): C2–H12 1.09, 1.48, 2.63; S4–H12 2.72, 1.69, 1.34


C=C=C=C(C#CCl)CCCl → ClCCC1=C=C(Cl)CC#C1 (ring closure (ring of 6))

Start (Å)
C 3.443 1.073 0.240
C 2.144 0.845 0.155
C 0.901 0.643 0.063
C -0.408 0.403 0.015
C -1.256 1.156 -0.842
C -2.019 1.782 -1.539
Cl -3.040 2.621 -2.498
C -1.017 -0.694 0.863
C -0.988 -2.056 0.191
Cl -2.045 -2.117 -1.245
H 4.063 0.504 0.919
H 3.911 1.838 -0.363
H -2.043 -0.433 1.119
H -0.441 -0.776 1.787
H 0.015 -2.302 -0.147
H -1.341 -2.826 0.870

Saddle point (Å), 51 kcal/mol above the start
C 1.967 2.001 -0.438
C 2.044 0.648 -0.193
C 1.243 -0.319 -0.141
C -0.151 -0.243 -0.026
C -0.636 0.870 -0.691
C -0.117 2.021 -0.910
Cl -0.474 3.420 -1.766
C -0.928 -1.053 0.959
C -1.158 -2.480 0.481
Cl -2.198 -2.522 -0.967
H 2.352 2.737 0.259
H 2.046 2.284 -1.482
H -1.883 -0.571 1.159
H -0.350 -1.114 1.885
H -0.219 -2.955 0.212
H -1.658 -3.063 1.247

Product (Å), +38 kcal/mol from the start
C 1.698 1.994 -0.531
C 2.063 0.587 -0.299
C 1.234 -0.333 -0.226
C -0.180 -0.215 -0.015
C -0.622 0.942 -0.600
C 0.165 1.983 -0.884
Cl -0.326 3.326 -1.840
C -0.924 -1.037 0.980
C -1.140 -2.467 0.509
Cl -2.191 -2.528 -0.929
H 1.978 2.684 0.268
H 2.159 2.370 -1.447
H -1.882 -0.567 1.195
H -0.330 -1.088 1.897
H -0.197 -2.931 0.232
H -1.622 -3.058 1.279

Changing bonds at start, saddle and product (Å; atoms numbered as listed): C1–C6 5.79, 2.14, 1.57